Calculated reactions and barriers (electronic energies, gas phase; reactants and products apart; from a machine-learned potential)

C=C[CH2:1]C(SC)=[O:2].c1c[cH:3][cH:4][nH]1>>C=C/[CH:1]=C(/SC)[O:2][CH:4]1NC=C[CH2:3]1
broken C1–H5; formed O2–C4, H5–C3
barrier 175 ± 4 kJ/mol, energy change 80 ± 4 kJ/mol

C=C[CH2:1]C(=O)SC.c1c[cH:3][nH][cH:2]1>>C=C[C@H:1](C(=O)SC)[C@@H:2]1C=C[CH2:3]N1
broken C1–H4; formed C1–C2, H4–C3
barrier 200 ± 4 kJ/mol, energy change 14 ± 4 kJ/mol

C=CC[C:1](SC)=[O:2].c1c[nH:4]c[cH:3]1>>C=CC[C@:1](SC)([OH:2])[C@H:3]1C=C[N:4]=C1
broken N4–H5; formed C1–C3, O2–H5
barrier 208 ± 4 kJ/mol, energy change 59 ± 4 kJ/mol

CSC(=O)C[CH:1]=[CH2:2].c1c[nH:4]c[cH:3]1>>CSC(=O)C[CH2:1][CH2:2][CH:3]1C=C[N:4]=C1
broken N4–H5; formed C1–H5, C2–C3
barrier 218 ± 4 kJ/mol, energy change -33 ± 4 kJ/mol

C=CCC(=O)S[CH3:1].c1c[cH:3][nH][cH:2]1>>C=CCC(=O)S[CH2:1][CH:3]1C=C[CH2:2]N1
broken C1–H4; formed C1–C3, H4–C2
barrier 265 ± 4 kJ/mol, energy change 20 ± 4 kJ/mol

CSC(=O)C[CH:1]=[CH2:2].c1cc[nH:3]c1>>CSC(=O)C[CH:1]([CH3:2])[n:3]1cccc1
broken N3–H4; formed C1–N3, C2–H4
barrier 267 ± 4 kJ/mol, energy change -100 ± 4 kJ/mol

* * *

CS[C:1](CNC(C)=O)=[O:2].c1cc[nH:3]c1>>CS[C:1](CNC(C)=O)([OH:2])[n:3]1cccc1
broken N3–H4; formed C1–N3, O2–H4
barrier 222 ± 4 kJ/mol, energy change -13 ± 4 kJ/mol

* * *

CS[C:1](C)=[O:2].[SiH4:3]>>CS[CH:1](C)[O:2][SiH3:3]
broken Si3–H4; formed C1–H4, O2–Si3
barrier 167 ± 2 kJ/mol, energy change -125 ± 2 kJ/mol

C[C:1](=O)[S:2]C.[SiH4:3]>>C[C:1](=O)[SiH3:3].C[SH:2]
broken C1–S2, Si3–H4; formed C1–Si3, S2–H4
barrier 251 ± 2 kJ/mol, energy change 45 ± 2 kJ/mol

CC(=O)S[CH3:1].[SiH4:2]>>CC(=O)S[CH2:1][SiH3:2].[H:3][H:4]
broken C1–H3, Si2–H4; formed C1–Si2, H3–H4
barrier 331 ± 2 kJ/mol, energy change 23 ± 2 kJ/mol

* * *

CSC(=O)C[C:1](O)=[O:2].[SiH4:3]>>CSC(=O)C[CH:1](O)[O:2][SiH3:3]
broken Si3–H4; formed C1–H4, O2–Si3
barrier 160 ± 3 kJ/mol, energy change -122 ± 3 kJ/mol

C[S:2][C:1](=O)CC(=O)O.[SiH4:3]>>C[S:2][SiH3:3].O=C(O)C[CH:1]=O
broken C1–S2, Si3–H4; formed C1–H4, S2–Si3
barrier 199 ± 3 kJ/mol, energy change -34 ± 3 kJ/mol

CSC(=O)CC(=O)[OH:1].[SiH4:2]>>CSC(=O)CC(=O)[O:1][SiH3:2].[H:3][H:4]
broken O1–H3, Si2–H4; formed O1–Si2, H3–H4
barrier 202 ± 3 kJ/mol, energy change -61 ± 3 kJ/mol

* * *

C#CCC[C:1](SC)=[O:2].[SiH4:3]>>C#CCC[CH:1](SC)[O:2][SiH3:3]
broken Si3–H4; formed C1–H4, O2–Si3
barrier 166 ± 3 kJ/mol, energy change -122 ± 3 kJ/mol

C#CCC[C:1](=O)[S:2]C.[SiH4:3]>>C#CCC[CH:1]=O.C[S:2][SiH3:3]
broken C1–S2, Si3–H4; formed C1–H4, S2–Si3
barrier 184 ± 3 kJ/mol, energy change -34 ± 3 kJ/mol

CSC(=O)CC[C:1]#[CH:2].[SiH4:3]>>CSC(=O)CC[C:1](=[CH2:2])[SiH3:3]
broken Si3–H4; formed C1–Si3, C2–H4
barrier 207 ± 3 kJ/mol, energy change -177 ± 3 kJ/mol

CSC(=O)CC[C:1]#[CH:2].[SiH4:3]>>CSC(=O)CC/[CH:1]=[CH:2]\[SiH3:3]
broken Si3–H4; formed C1–H4, C2–Si3
barrier 221 ± 3 kJ/mol, energy change -174 ± 3 kJ/mol

CSC(=O)CC[C:1]#[CH:2].[SiH4:3]>>CSC(=O)CC/[CH:1]=[CH:2]/[SiH3:3]
broken Si3–H4; formed C1–H4, C2–Si3
barrier 225 ± 3 kJ/mol, energy change -182 ± 3 kJ/mol

C#CCC[C:1](=O)[S:2]C.[SiH4:3]>>C#CCC[C:1](=O)[SiH3:3].C[SH:2]
broken C1–S2, Si3–H4; formed C1–Si3, S2–H4
barrier 262 ± 3 kJ/mol, energy change 43 ± 3 kJ/mol

* * *

CS[C:1](CF)=[O:2].[SiH4:3]>>CS[CH:1](CF)[O:2][SiH3:3]
broken Si3–H4; formed C1–H4, O2–Si3
barrier 167 ± 2 kJ/mol, energy change -131 ± 2 kJ/mol

C[S:2][C:1](=O)CF.[SiH4:3]>>C[S:2][SiH3:3].O=[CH:1]CF
broken C1–S2, Si3–H4; formed C1–H4, S2–Si3
barrier 178 ± 2 kJ/mol, energy change -32 ± 2 kJ/mol

CSC(=O)[CH2:1][F:2].[SiH4:3]>>CSC(=O)[CH3:1].[F:2][SiH3:3]
broken C1–F2, Si3–H4; formed C1–H4, F2–Si3
barrier 279 ± 2 kJ/mol, energy change -228 ± 2 kJ/mol